Loss of ethane, calculated reaction energy and barrier (gas phase, electronic energies; products apart; closed-shell steps only)

reaction energy, barrier in kJ/mol
CC[C@](C)(N)C[C@H](C)Br | C=C(N)CC(C)Br.CC | 75 ± 3 | 445 ± 3
CCC(O)C(Cl)=C(C)C | CC.CC(C)=C(Cl)C=O | 58 ± 3 | 388 ± 3
CCC(C)(S)/N=C\O | CC.CC(=S)/N=C\O | 42 ± 2 | 294 ± 2
CCOC1=C(C)C1 | CC.CC1=CC1=O | -23 ± 1 | 259 ± 8
CCCC1=C(C)CCOC1 | C=C1CCOCC1=C.CC | 102 ± 2 | 334 ± 9
CCO/C(SC)=C(/O)CC | CC.CCOC(=C=O)SC | 120 ± 3 | 397 ± 3